Calculated barriers (gas phase, no zero-point energy; relative to separate molecules; closed-shell steps only; machine-learned potential)

C[N:3]=[N+]=[N-:4].O=[C:1]=[O:2]>>C[n:3]1n[n:4][o:2][c:1]1=O
formed C1-N3, O2-N4
activation energy 143 ± 2 kJ/mol

C[N:3]=[N+]=[N-:4].O=[C:2]=[O:1]>>C[n:3]1n[n:4][c:2](=O)[o:1]1
formed O1-N3, C2-N4
activation energy 244 ± 2 kJ/mol


O=[N:3][N:2](C(=S)Cl)C(CO)=[CH2:1]>>O=[N:3][CH2:1]/C(CO)=[N:2]\C(=S)Cl
broken N2-N3; formed C1-N3
activation energy 95 ± 3 kJ/mol

O=[N:3][N:2](C(=S)Cl)C(CO)=[CH2:1]>>O=[N:3][CH2:1]/C(CO)=[N:2]/C(=S)Cl
broken N2-N3; formed C1-N3
activation energy 102 ± 3 kJ/mol

C=C(C[OH:1])N(N=O)[C:2](Cl)=[S:3]>>C=C1C[O:1][C:2](Cl)([SH:3])N1N=O
broken O1-H4; formed O1-C2, S3-H4
activation energy 165 ± 3 kJ/mol

O=N[N:2](C(CO)=[CH2:1])[C:3](=S)Cl>>O=N/[N:2]=C(\CO)[CH2:1][C:3](=S)Cl
broken N2-C3; formed C1-C3
activation energy 233 ± 9 kJ/mol


C/[CH:1]=C(\N)[CH:2]1C[N:3]1[CH3:4]>>C[CH2:1]/C(N)=[CH:2]/C[N:3]=[CH2:4]
broken C2-N3, C4-H5; formed C1-H5
activation energy 246 ± 3 kJ/mol

C/C=C(\N)[CH:1]1C[N:2]1C>>C/C=C(\N)[C-:1]1C[NH+:2]1C
broken C1-H3; formed N2-H3
activation energy 279 ± 2 kJ/mol

C/C=C(\N)C1[CH2:1][N:2]1[CH3:3]>>C/C=C(\N)C([CH3:1])[N:2]=[CH2:3]
broken C1-N2, C3-H4; formed C1-H4
activation energy 286 ± 9 kJ/mol

CN1[CH:2](/C(N)=C/[CH3:1])[CH2:3]1>>CN(/[CH:2]=C(\N)C=[CH2:1])[CH3:3]
broken C1-H4, C2-C3; formed C3-H4
activation energy 354 ± 2 kJ/mol


CCC1=C(C)C[O:1][CH:2]1[OH:3]>>CC/C(=C(\C)C[OH:1])[CH:2]=[O:3]
broken O1-C2, O3-H4; formed O1-H4
activation energy 186 ± 2 kJ/mol

CCC1=C(C)[CH2:1]O[CH:2]1[OH:3]>>CCc1c(C)[cH:1]o[cH:2]1.[OH2:3]
broken C1-H4, C2-O3; formed O3-H4
activation energy 259 ± 2 kJ/mol

CC[C:1]1=C(C)[CH2:2][O:3][CH:4]1O>>CC[CH:1](C(C)=[CH2:2])[C:4](O)=[O:3]
broken C2-O3, C4-H5; formed C1-H5
activation energy 278 ± 2 kJ/mol

CC[C:1]1=[C:2](C)COC1[OH:3]>>CC[C@@:1]12[C@@H](OC[C@H:2]1C)[O:3]2
broken O3-H4; formed C1-O3, C2-H4
activation energy 301 ± 2 kJ/mol